Computed reactions, easiest found (gas phase, no zero-point energy; products apart; ±0.5 kcal/mol)

Reactions of C/C=C(\O)OCO

| product | barrier (kcal/mol) | reaction energy (kcal/mol) |
|---|---|---|
| C=O.CCC(=O)O | 24 | -11 |
| CC=C=O.OCO | 46 | 13 |
| C=O.CC=C(O)O | 52 | 15 |
| CCC(=O)OCO | 56 | -27 |
| C=CC(=O)OCO.[H][H] | 60 | 9 |